Isomers, calculated energies in kJ/mol (gas phase, electronic energies; best shapes found; from a machine-learned potential)

CCc1ccc(C)o1 < CC#CCC(=O)CC < CCC1C=C=C(C)O1
0, 124 ± 1, 280 ± 1

CC1=CC(Cl)=CCS1 < CC1C=C(Cl)C=CS1 < C=C/C(Cl)=C\C(C)=S < CC1=[S+][CH-]C=C(Cl)C1
0, 5 ± 2, 81 ± 2, 116 ± 2

CC1COC/C1=N\O < C=C(C)/C(CO)=N/O < C=C(C)/C(CO)=[NH+]/[O-]
0, 26 ± 2, 61 ± 2

CC(=O)CC(=O)[O-] < C/C([O-])=C\C(=O)O < C=C(C)OC(=O)[O-] < C=C([O-])CC(=O)O < C=C([O-])OC(C)=O < CC1(O)C=C([O-])O1
0, 16 ± 1, 38 ± 1, 66 ± 1, 76 ± 1, 158 ± 1

CCC(C)(C)C < CC(C)C(C)C < CCC(C)CC
0, 6 ± 1, 9 ± 1

C/C=C/C1=COCC(C)=C1 < C=C(C)/C=C(C=O)/C=C/C < C=C1CC1/C(C=O)=C/CC
0, 27 ± 2, 114 ± 2

CCC1C=C(O)C=C1[SiH3] < C=C([SiH3])C(=O)/C=C/CC < CCC/C=C(/O)C=C=[SiH2] < CC/C=C/C1(O)C=C1[SiH3] < CCC[C@@H]1O[C@]12C=C2[SiH3]
0, 36 ± 3, 185 ± 3, 197 ± 3, 275 ± 3

CC1=CC(C)=C(F)C1 < CC1=C(C)CC(F)=C1 < C=C(C)C(C)C#CF < C[C@@H]1C2=C(F)C[C@]21C ≈ C[C@@H]1C2=C(F)C[C@@]21C
0, 2 ± 2, 223 ± 2, 304 ± 2, 304 ± 2

C=C/C(CO)=C(\C)OC < COC(C)C1=C(C)OC1 < C=C=C(CO)C(C)OC
0, 40 ± 2, 57 ± 2

C/C=C(C)/C(=C/Cl)C(C)Br < C=C(Br)/C(CCl)=C(/C)CC < CC[C@@]1(C)/C(=C(/C)Br)[C@H]1Cl
0, 7 ± 3, 64 ± 3